Computed reactant, transition state and product (electronic energies, gas phase; machine-learned potential, ±1.8 kJ/mol)

CC(=S)C(N)=O → C=C([S-])C(=[NH2+])O ([1,4] hydrogen shift)

Start (Å)
C 0.570 -0.144 -0.305
C 0.395 0.503 -1.638
S 1.886 -0.987 0.127
C -0.614 0.056 0.634
N -0.505 -0.507 1.852
O -1.583 0.692 0.259
H 0.234 1.573 -1.506
H -0.505 0.118 -2.114
H 1.264 0.324 -2.263
H -1.253 -0.382 2.507
H 0.331 -1.007 2.100

Saddle point (Å), 174 kJ/mol above the start
C -0.674 0.534 -0.172
C -1.544 -0.261 0.606
S -0.824 2.017 -0.890
C 0.690 -0.083 -0.083
N 1.622 0.166 -0.968
O 0.849 -0.837 0.922
H -0.280 -0.683 1.305
H -1.576 -1.325 0.376
H -2.487 0.166 0.910
H 1.398 0.873 -1.655
H 2.561 -0.163 -0.838

Product (Å), 110 kJ/mol from the start
C -0.689 0.510 -0.162
C -1.690 -0.123 0.510
S -0.765 1.941 -1.105
C 0.642 -0.126 -0.098
N 1.587 0.339 -0.848
O 0.944 -1.140 0.682
H 0.173 -1.344 1.225
H -1.570 -1.071 1.022
H -2.685 0.292 0.509
H 1.271 1.162 -1.393
H 2.519 -0.036 -0.828

Bond lengths, start to saddle to product (Å; atoms in order): C2–H7 1.09, 1.50, 2.34; O6–H7 2.68, 1.20, 0.96